Calculated reaction energies (electronic energies, gas phase; products apart, ions in contact; closed-shell steps only; from a machine-learned potential)

COC#CC(Cl)(N=O)SC
* COC(=C=C(Cl)SC)N=O, ΔE -49 ± 3 kJ/mol  ([1,3] shift of a group)
* C=S.COC#C/C(Cl)=N/O, ΔE 31 ± 3 kJ/mol
* C=S.COC=C=C(Cl)N=O, ΔE 76 ± 3 kJ/mol

CCN(S)CNC
* C=NC.CCNS, ΔE 70 ± 2 kJ/mol
* C=[NH+]CNCC.[SH-], ΔE 225 ± 9 kJ/mol
* C=C.CNCNS, ΔE 97 ± 2 kJ/mol  (loss of ethylene)
* C=N.CCN(C)S, ΔE 75 ± 2 kJ/mol

CC=C=C(CC)C(N)CC
* C/C=C\[C@@]1(CC)CC[C@H]1N, ΔE -19 ± 3 kJ/mol
* CC=C=CCC.CCC=N, ΔE 82 ± 3 kJ/mol
* CC.CC=C=C(C=N)CC, ΔE 59 ± 3 kJ/mol  (loss of ethane)